Isomers by computed energy, kcal/mol (gas phase, no zero-point energy; best shapes found)

C=CSC(C)C=O  0
C/C=C/OCC=S  17 ± 1
C/C=C/O/C=C/S  18 ± 1

---

C=C(SC)/C(S)=C(\C)CC  0
C=C(CC)/C(S)=C(\C)SC  2 ± 1
CCC1(C)CC(SC)=C1S  4 ± 1

---

CN1CC[C@@H]2S[C@@H]21  0
CN1CC=CC1S  9 ± 1
C=CC(S)/C=N/C  16 ± 1
SC1CC2CN1C2  23 ± 1
C[NH+]1CC=CC1[S-]  24 ± 1

---

C[C@@](F)(CN)C[C@H]1NSC1=O  0
CC(F)(CN)C/C(C=O)=N\S  4 ± 1
CC(F)(CN)CC(=C=O)NS  20 ± 1
C[C@@](F)(CN)C[C@H](C#[O+])N[S-]  45 ± 2

---

C[C@H]1CC[C@@H](C=O)[C@@H]1N  0
C[C@@H]1[C@@H](N)[C@@H]2CO[C@H]1C2  5 ± 1
C[C@H](C=N)[C@@H]1CCCO1  13 ± 1
C[C@H](CN)[C@@H]1CC=CO1  15 ± 1
CC[C@@H](N)[C@H]1C=COC1  16 ± 1
C[C@H]1[C@@H]2C[C-](CO2)[C@@H]1[NH3+]  79 ± 1

---

C=C=CC(OC(=O)O)c1ccccc1  0
C#CCOC(=O)OCc1ccccc1  15 ± 1
C=C=COC(=O)OCc1ccccc1  15 ± 1
C#CCOC(=O)OCC1=C=CC=CC1  91 ± 1